Lowest calculated barriers found (electronic energies, gas phase; reactants and products apart; ±0.6 kcal/mol)

From BO.CC(Cl)Oc1ccccc1
1. C[C@H](Cl)O[C@H]1C=CC=C[C@@H]1BO; barrier 37.4 kcal/mol; reaction energy 2.1 kcal/mol  (addition)
2. C[C@H](Cl)O[C@@]1(BO)C=CC=CC1; barrier 42.2 kcal/mol; reaction energy 6.7 kcal/mol  (addition)
3. C[C@H](Cl)OC1=CCC=C[C@@H]1BO; barrier 44.7 kcal/mol; reaction energy -2.3 kcal/mol  (addition)
4. CC(Cl)OC1(BO)C=CCC=C1; barrier 48.4 kcal/mol; reaction energy 6.4 kcal/mol  (addition)
5. C[C@H](Cl)OC1=C[C@H](BO)C=CC1; barrier 49.5 kcal/mol; reaction energy 0.4 kcal/mol  (addition)
6. BO[C@H]1C=C(O[C@@H](C)Cl)C=CC1; barrier 59.5 kcal/mol; reaction energy 18.9 kcal/mol  (addition)
7. BOC1(OC(C)Cl)C=CCC=C1; barrier 60.6 kcal/mol; reaction energy 18.3 kcal/mol  (addition)

* * *

From BO.CC(Cl)[Si](C)(C)C
1. CC(Cl)[Si](C)(C)CBO.[H][H]; barrier 38.8 kcal/mol; reaction energy -2.2 kcal/mol
2. CC(Cl)(BO)[Si](C)(C)C.[H][H]; barrier 44.1 kcal/mol; reaction energy -2.0 kcal/mol
3. CC(Cl)[Si](C)(C)C[BH2-][OH2+]; barrier 48.7 kcal/mol; reaction energy 16.0 kcal/mol  (addition)
4. BO[Si](C)(C)C(C)Cl.C; barrier 51.4 kcal/mol; reaction energy -25.6 kcal/mol

* * *

From BO.CC(Cl)CF
1. C[C@H](Cl)[C@@H](F)BO.[H][H]; barrier 44.9 kcal/mol; reaction energy 2.7 kcal/mol
2. CC(Cl)(BO)CF.[H][H]; barrier 46.6 kcal/mol; reaction energy 1.9 kcal/mol
3. OBCC(Cl)CF.[H][H]; barrier 47.5 kcal/mol; reaction energy 2.9 kcal/mol
4. CC(C)Cl.OBF; barrier 55.4 kcal/mol; reaction energy -57.1 kcal/mol

* * *

From BO.C#CCCCCl
1. OBC#CCCCCl.[H][H]; barrier 37.0 kcal/mol; reaction energy -8.5 kcal/mol
2. C#CCC(BO)CCl.[H][H]; barrier 45.9 kcal/mol; reaction energy 3.0 kcal/mol
3. BOC(=C)CCCCl; barrier 51.4 kcal/mol; reaction energy -27.8 kcal/mol  (addition)
4. BO/C=C/CCCCl; barrier 58.8 kcal/mol; reaction energy -25.7 kcal/mol  (addition)
5. B=O.C#CCCCCl.[H][H]; barrier 63.4 kcal/mol; reaction energy 14.3 kcal/mol  (loss of hydrogen)

* * *

From BO.CC(Cl)C=O
1. CC(Cl)COBO; barrier 16.0 kcal/mol; reaction energy -55.6 kcal/mol  (addition)
2. C[C@H](Cl)[C@@H]1O[BH2-][OH+]1; barrier 20.1 kcal/mol; reaction energy 3.8 kcal/mol  ([2+2] cycloaddition)
3. BO[C@H](O)[C@@H](C)Cl; barrier 38.0 kcal/mol; reaction energy -11.6 kcal/mol  (addition)
4. CC(Cl)C(=O)BO.[H][H]; barrier 39.8 kcal/mol; reaction energy 2.2 kcal/mol

* * *

From BO.ClCCc1cccs1
1. OBC1CC=C(CCCl)S1; barrier 26.2 kcal/mol; reaction energy -14.8 kcal/mol  (addition)
2. OBC1(CCCl)CC=CS1; barrier 27.9 kcal/mol; reaction energy -11.7 kcal/mol  (addition)
3. OBC1(CCCl)C=CCS1; barrier 43.1 kcal/mol; reaction energy -13.6 kcal/mol  (addition)
4. BOC1(CCCl)CC=CS1; barrier 53.5 kcal/mol; reaction energy 7.0 kcal/mol  (addition)
5. BOC1C=C(CCCl)SC1; barrier 53.6 kcal/mol; reaction energy 5.2 kcal/mol  (addition)